Calculated relative energies of isomers, kcal/mol (gas phase, electronic energies; best shapes found)

CC/C(F)=N/N  0
CC(C)(F)N=N  6 ± 1
C=C(F)CNN  20 ± 1
CC1(F)CN1N  27 ± 1

---

CCC1(S)CCCS1  0
CCC(=S)CCCS  13 ± 1
CC[C@@H](S)[C@@H]1CCS1  15 ± 1
CC/C(S)=C/CCS  16 ± 1

---

C[BH-](C)[N+]1=CCCC1(C)O  0
C[BH-](C)/[NH+]=C/CCC(C)=O  8 ± 1
C[BH-](C)[NH2+]/C=C/CC(C)=O  16 ± 1

---

[O-]NCC1CCC1  0
[CH2-]CC1CNOC1  10 ± 2
O[N-]CC1CCC1  11 ± 1
[CH2-]C1CCONC1  13 ± 1
ONC[C-]1CCC1  16 ± 1
[CH-]1CCCONC1  18 ± 2

---

[O-]CNO  0
[O-]NCO  5 ± 1
OC[N-]O  18 ± 1

---

C[C@@H]1C(=O)OC[C@H]1N  0
NC1CCC(=O)OC1  4 ± 1
N[C@@H]1CO[C@@]2(O)C[C@@H]12  41 ± 1
N[C@H](CO)[C@@H]1CC1=O  52 ± 1

---

C=C(C)NC(C)Br  0
CC/N=C(\C)CBr  4 ± 1
C[C@@H]1N[C@@]1(C)CBr  13 ± 1
C/C=[NH+]\[C-](C)CBr  33 ± 1

---

CC1(C#N)C=COC1  0
C=C1COC=CC1=N  9 ± 1
C=C(C)C(=C=N)C=O  17 ± 1
C=C1COC=C=C1N  51 ± 1
CC12COC=C1C2=N  64 ± 1

---

C=C1CCC(N)(C#N)S1  0
CC(=S)CCC(=N)C#N  9 ± 1
C=C(S)CCC(=N)C#N  15 ± 1
C=C=CCC(N)(S)C#N  34 ± 1
NC1=C=NCC(=S)CC1  43 ± 1
C=CC(=C)SC(N)=C=N  47 ± 1

---

CC/C(C)=C/C=O  0
CC/C(C)=C\C=O  0
CC[C@@]1(C)[C@@H]2O[C@@H]21  58 ± 1